Computed reactions, easiest found (gas phase, no zero-point energy; products apart; closed-shell steps only; from a machine-learned potential)

reactant: CCC(N)(N=N)SC
product: C=S.CC/C(N)=N/N
reaction energy: 0.59 ± 0.02 eV
barrier: 1.32 ± 0.02 eV

reactant: CCC(N)(N=N)SC
product: C=S.CC/C(N)=N\N
reaction energy: 0.77 ± 0.03 eV
barrier: 1.36 ± 0.02 eV

reactant: CCC(N)(N=N)SC
product: C=C.CS/C(N)=N/N
reaction energy: 0.62 ± 0.02 eV
barrier: 2.25 ± 0.02 eV

---

reactant: C/C=C(\CC)C(C)(C)N
product: CCC1(CC)NC1(C)C
reaction energy: 0.36 ± 0.03 eV
barrier: 3.36 ± 0.09 eV